Calculated reactions, lowest barriers found (gas phase, no zero-point energy; relative to separate molecules; products apart, ions in contact; closed-shell steps only; machine-learned potential)

reaction, barrier, reaction energy (kcal/mol)
C#CC(O)=C=O.CC(C)=C(N)S>>CC(C)(/C=C/C(O)=C=O)C(N)=S  17.4 ± 0.8  -57.3 ± 0.8
C#CC(O)=C=O.CC(C)=C(N)S>>CC(C)(C(N)=S)C1=CC(=O)C1O  40.7 ± 0.8  -67.1 ± 0.8
CCCC(C)(O)OC[SiH2]C>>CCCC(C)=O.C[SiH2]CO  43.9 ± 0.7  11.5 ± 0.7
CCCC(C)(O)OC[SiH2]C>>CC/C=C(/C)OC[SiH2]C.O  56.5 ± 0.7  20.1 ± 0.7
CCCC(C)(O)OC[SiH2]C>>CCCC(C)(O)O[SiH](C)C  67.1 ± 0.7  -49.1 ± 0.7
CCCC(C)(O)OC[SiH2]C>>C.CCCC(=O)OC[SiH2]C  77.8 ± 0.7  -4.8 ± 0.7
CCCC(C)(O)OC[SiH2]C>>CCC.C[SiH2]COC(C)=O  82.2 ± 0.7  -2.6 ± 0.7
C=C(P)/N=N\Cl.[C-]#[N+]C(=O)C=N>>C=C(/N=N\Cl)PC1N=C([O-])C=[NH+]1  31.8 ± 0.9  -26.4 ± 0.8
C=C(P)/N=N\Cl.[C-]#[N+]C(=O)C=N>>C#N.C=C(/N=N\Cl)PNC=C=O  54.5 ± 0.9  -13.5 ± 0.8
CC(=O)C(C)S.C[SiH2]C(=S)Cl>>C[SiH2][C@](S)(Cl)S[C@@H](C)C(C)=O  22.0 ± 0.8  -16.5 ± 0.8
CC(=O)C(C)S.C[SiH2]C(=S)Cl>>C=C(O[C@](S)(Cl)[SiH2]C)[C@@H](C)S  28.6 ± 0.8  6.3 ± 0.8
CC(=O)C(C)S.C[SiH2]C(=S)Cl>>C[SiH2]C(Cl)SO/C(C)=C(\C)S  30.8 ± 0.8  8.6 ± 0.8
CC(=O)C(C)S.C[SiH2]C(=S)Cl>>C[SiH2]O[C@](C)(C(=S)Cl)[C@@H](C)S  38.4 ± 0.8  -33.2 ± 0.8
CC(=O)C(C)S.C[SiH2]C(=S)Cl>>C[SiH2][C@H](Cl)SS[C@@H](C)C(C)=O  43.9 ± 0.8  -24.1 ± 0.8
CCC1=CNC1(C)N>>CC/C(C=N)=C(/C)N  18.8 ± 0.6  -20.6 ± 0.6
CCC1=CNC1(C)N>>CCC1=C[N-]C1(C)[NH3+]  55.4 ± 0.6  49.2 ± 0.6
CCC1=CNC1(C)N>>CC[C@]12CN1[C@]2(C)N  77.2 ± 2.1  12.8 ± 0.6
CC(=O)[C@]12CN1[C@](N)(Cl)N2>>CC(=O)C12CN1C(N)=[NH+]2.[Cl-]  15.7 ± 0.7  0.2 ± 0.7
CC(=O)[C@]12CN1[C@](N)(Cl)N2>>CC(=O)C1=NC(N)=NC1.Cl  24.5 ± 2.1  -39.3 ± 0.7
CC(=O)[C@]12CN1[C@](N)(Cl)N2>>CC(=O)C1(Cl)CN=C(N)N1  35.8 ± 0.7  -49.9 ± 0.7
CC(=O)[C@]12CN1[C@](N)(Cl)N2>>CC(=O)C1(N)CN1C(=N)Cl  53.0 ± 0.7  -15.9 ± 0.7
CC(=O)[C@]12CN1[C@](N)(Cl)N2>>C=C(O)[C@]12CN1[C@](N)(Cl)N2  71.0 ± 0.7  10.7 ± 0.7
O=C1C=C1Br>>C#CC(=O)Br  26.0 ± 0.4  -13.1 ± 0.4
CN/C=N\N>>C[NH2+][N-]C=N  62.3 ± 2.0  12.8 ± 0.3
CN/C=N\N>>C/N=C/N=N.[H][H]  70.8 ± 0.4  41.3 ± 0.3
CN/C=N\N>>CN[C]NN  70.8 ± 0.4  22.7 ± 0.3
CN/C=N\N>>CN.[C-]#[N+]N  86.0 ± 0.3  34.5 ± 0.3